Easiest reactions found, calculated (gas phase, electronic energies; products apart, ions in contact; closed-shell steps only; machine-learned potential)

CC(O)=C=N/C(O)=N/C=O

| product | reaction energy (kJ/mol) | barrier (kJ/mol) | kind |
|---|---|---|---|
| CC(O)=C=NC(=O)/N=C\O | -9 ± 3 | 16 ± 3 | [1,5] hydrogen shift |
| CC(O)C#N.O=C=NC=O | -82 ± 3 | 161 ± 3 |  |

---

COC(Cl)CCC(C)C

| product | reaction energy (kJ/mol) | barrier (kJ/mol) | kind |
|---|---|---|---|
| CO/C=C\CC(C)C.Cl | +88 ± 3 | 166 ± 3 | loss of hydrogen chloride |
| COC(CCl)CC(C)C | +18 ± 3 | 316 ± 3 |  |
| CC(C)CCC=O.CCl | +36 ± 3 | 318 ± 3 | loss of chloromethane |
| C=CC.CCC(Cl)OC | +100 ± 3 | 397 ± 9 | loss of propene |

---

C#C/C(C=O)=C(\C)CO

| product | reaction energy (kJ/mol) | barrier (kJ/mol) | kind |
|---|---|---|---|
| C#CC(=C/O)/C(C)=C\O | +7 ± 2 | 146 ± 2 | [1,5] hydrogen shift |
| C#CC1=C(C)COC1O | -28 ± 2 | 162 ± 2 |  |
| C#C[C@@]1(C=O)C[C@@H]1CO | +46 ± 2 | 295 ± 9 |  |

---

COP(=O)(O)[OH+][Al-]([Cl])([Cl])[Cl]

| product | reaction energy (kJ/mol) | barrier (kJ/mol) | kind |
|---|---|---|---|
| COP(=O)([OH2+])[O][Al-]([Cl])([Cl])[Cl] | +32 ± 3 | 165 ± 3 | [1,3] hydrogen shift |

---

C=C(Cl)CC[O-]

| product | reaction energy (kJ/mol) | barrier (kJ/mol) | kind |
|---|---|---|---|
| C#CCCO.[Cl-] | -92 ± 2 | 34 ± 2 | loss of chloride |
| Cl[C-]1CCOC1 | +40 ± 2 | 72 ± 2 | ring closure (ring of 5) |
| C=C=C.C=O.[Cl-] | -12 ± 2 | 83 ± 2 |  |
| C=C1CCO1.[Cl-] | -106 ± 2 | 115 ± 2 | loss of chloride |
| C=C(Cl)[CH-]CO | +1 ± 2 | 122 ± 2 | [1,3] hydrogen shift |
| C=C(Cl)C[CH-]O | +139 ± 2 | 260 ± 2 | [1,2] hydrogen shift |

---

CCC(C)(CC)/N=C(/N)ON

| product | reaction energy (kJ/mol) | barrier (kJ/mol) | kind |
|---|---|---|---|
| CCC(C)(CC)NC(=N)ON | -12 ± 3 | 191 ± 3 | [1,3] hydrogen shift |
| CCC(C)(CC)N=C=N.NO | +77 ± 3 | 232 ± 3 |  |